[1,5] hydrogen shift, calculated reaction energy (electronic energies, gas phase; closed-shell steps only; machine-learned potential)

(reaction energy; kcal/mol)
COP(OC)OCCc1ccccc1 → COP(OC)OCCC1=C=CC=CC1: 77.5 ± 1.0
S=C1CCC(Br)=N1 → SC1=NC(Br)=CC1: 4.4 ± 0.5
C=C(/C=C\C)/C=C\CC → C\C=C/C=C(C)/C=C\C: -5.2 ± 0.4
CC=C=C(/N=C(/C)CC)SC → C=C(CC)/N=C(\C=C/C)SC: -14.4 ± 0.8
OC1=CCO/C1=N\CCl → OC1=C(/N=C\Cl)OCC1: 14.5 ± 0.6
C/N=C(/C)C=C(O)O → C=N/C(C)=C\C(O)O: 5.6 ± 0.6